Calculated reactions (gas phase, no zero-point energy; closed-shell steps only; from a machine-learned potential)

FCC(C=S)CF
→ C=C(C=S)CF.F: barrier 58 ± 1 kcal/mol  (loss of hydrogen fluoride)
→ FCC(=CS)CF: barrier 60 ± 1 kcal/mol  ([1,3] hydrogen shift)
→ FC[C@@H]1[C@@H](F)[C@@H]1S: barrier 65 ± 2 kcal/mol
→ C=CCF.FC=S: barrier 65 ± 1 kcal/mol
→ FC[C@@H]1CS[C@H]1F: barrier 66 ± 1 kcal/mol
→ FC[C@@H]1C[C@H]1SF: barrier 76 ± 1 kcal/mol
→ FC/C=C\SCF: barrier 79 ± 2 kcal/mol  ([1,3] shift of a group)
→ CF.FCC=C=S: barrier 80 ± 2 kcal/mol  (loss of fluoromethane)